Calculated relative energies of isomers, kcal/mol (gas phase, electronic energies; best shapes found; from a machine-learned potential)

C=C(C)/C=C\[SiH2][SiH](O)F  0.0
C[C@@]1(CO)C=C[SiH2][Si@@H]1F  25.5 ± 0.6
C[C@@]12CO[C@@H]1C[SiH2][Si@@H]2F  33.8 ± 0.6

CC1=NCC(O)SC1=O  0.0
C/N=C(/C)C(=O)SC=O  11.4 ± 0.6
C/C(=N/CC=O)C(=O)S  12.5 ± 0.6
C=NC(C)C(=O)SC=O  13.5 ± 0.6
C/C(=N/CC=O)C(O)=S  13.8 ± 0.6
C/C(=[NH+]/CC=O)C([O-])=S  14.1 ± 0.6
C/C(C=O)=N/CC(O)=S  14.2 ± 0.6
CC1=NC[C@@H]2O[C@@]1(O)S2  18.6 ± 0.7

O=C=N/C=C/C=O  0.0
O=C=N/C=C\C=O  0.9 ± 0.5
O=C=NC1C=CO1  27.8 ± 0.5
N#COC1C=CO1  53.4 ± 0.5
O=C1[C@@H]2O[C@H]3[C@@H]2N13  67.1 ± 0.6

CNC(=S)N=O  0.0
CSC(=N)N=O  5.4 ± 0.4
CNC1=NOS1  14.0 ± 0.4
C/N=C(/S)N=O  14.7 ± 2.0
C=[NH+]/C([S-])=N\O  18.9 ± 0.4
C/N=C1\SN1O  21.9 ± 0.4
C/N=C(\[S-])[NH+]=O  24.7 ± 2.0

CC(C)=C=CC(=O)Cl  0.0
CC(C)=CC(Cl)=C=O  7.2 ± 0.6
CC(C)=C=C=C(O)Cl  30.5 ± 0.6

F[SiH]1CCC=C=CO1  0.0
F[Si@@H]1CCC2=C[C@H]2O1  7.3 ± 0.6
O=CC1=CCC1[SiH2]F  27.0 ± 0.6
O=CC#CCC[SiH2]F  35.8 ± 0.6
OC=C=C=CC[SiH2]F  48.6 ± 0.6
OC=C=C1CC1[SiH2]F  57.8 ± 0.6